Calculated reactions, lowest barriers found (gas phase, electronic energies; reactants and products apart; closed-shell steps only)

CCC1=C(C)C1(C)CN

| product | barrier (eV) | reaction energy (eV) |
|---|---|---|
| C=N.CCC1=C(C)C1C | 2.32 ± 0.03 | 1.04 ± 0.03 |
| C=N.CCC1C(C)=C1C | 2.33 ± 0.03 | 1.04 ± 0.03 |
| CC[C@@H]1[C@@]2(C)CN[C@@]12C | 2.48 ± 0.09 | -0.43 ± 0.03 |
| CC[C@]12NC[C@@]1(C)[C@@H]2C | 2.48 ± 0.09 | -0.43 ± 0.03 |
| C.C/C=C1C(C)=C\1CN | 3.78 ± 0.03 | 1.05 ± 0.03 |
| C.C=C1C(CC)=C1CN | 3.82 ± 0.03 | 1.07 ± 0.03 |

C=CBC(C)=O.ON1CC1Br

| product | barrier (eV) | reaction energy (eV) |
|---|---|---|
| C=C[BH-]1C(C)(O)O[N+]12CC2Br | 1.52 ± 0.03 | -1.04 ± 0.03 |

CC(N)OC(F)(F)F

| product | barrier (eV) | reaction energy (eV) |
|---|---|---|
| C=COC(F)(F)F.N | 3.40 ± 0.02 | 1.10 ± 0.02 |
| CC=O.NC(F)(F)F | 3.82 ± 0.03 | 0.59 ± 0.02 |
| C.N=COC(F)(F)F | 4.22 ± 0.09 | 0.86 ± 0.02 |
| CC(N)=O.FC(F)F | 5.14 ± 0.02 | 0.05 ± 0.02 |

COCC(N)CN

| product | barrier (eV) | reaction energy (eV) |
|---|---|---|
| COC/C=C\N.N | 3.14 ± 0.02 | 0.49 ± 0.02 |
| CO/C=C\CN.N | 3.21 ± 0.02 | 0.68 ± 0.02 |
| C=C(N)COC.N | 3.23 ± 0.02 | 0.42 ± 0.02 |
| COC/C=C/N.N | 3.48 ± 0.02 | 0.55 ± 0.02 |
| C=N.COCCN | 4.49 ± 0.02 | 1.07 ± 0.02 |
| CN.COCC=N | 4.61 ± 0.02 | 1.01 ± 0.02 |
| COCCC(N)N | 4.97 ± 0.02 | -0.11 ± 0.02 |

O=[N+]([O-])C1CC1

| product | barrier (eV) | reaction energy (eV) |
|---|---|---|
| [O-][N+]1=CCCO1 | 2.66 ± 0.02 | 0.01 ± 0.02 |
| C=CCON=O | 2.82 ± 0.02 | -0.06 ± 0.02 |
| [O-][N+](O)=C1CC1 | 2.96 ± 0.02 | 1.35 ± 0.02 |
| O=NOC1CC1 | 3.14 ± 0.02 | 0.21 ± 0.02 |

CS(=O)(=O)C1CC1

| product | barrier (eV) | reaction energy (eV) |
|---|---|---|
| C=S(=O)(O)C1CC1 | 2.75 ± 0.02 | 2.04 ± 0.02 |
| CS1(=O)=CCCO1 | 2.89 ± 0.02 | 1.56 ± 0.02 |
| CS(=O)(O)=C1CC1 | 2.97 ± 0.02 | 2.49 ± 0.02 |
| C=CC=S(C)(=O)O | 3.39 ± 0.02 | 1.64 ± 0.02 |